Isomers by computed energy, kcal/mol (gas phase, no zero-point energy; best shapes found; from a machine-learned potential, ±0.6 kcal/mol)

C#CC/C(C)=C/C=O  0
C#CCC(=C)CC=O  4
C=C1CC2=CCOC12  13
C#CCC(=C)C1CO1  25

---

CC[Si@@]1(C)CO[C@@H](C)C1  0
C=CC[Si](C)(CC)CO  12
C=COC[Si](C)(C)CC  13
C=[Si](CC)COC(C)C  45

---

CC1C(=O)C2=C1C=CS2  0
C=C=CC(=S)C(=O)C=C  36
C#C[C@@H]1C(=S)C(=O)[C@@H]1C  43
C#CC(C=C)C(=S)C=O  47
C#C[C@@H]1[C@@H]2S[C@@]1(C)C2=O  56
CC1C=C=COC1=C=S  73

---

C=C(C(C)=O)C(C)C  0
C/C(=C\C=O)C(C)C  4
C=C(CC=O)C(C)C  9
C=C(C(C)C)C1CO1  30
C=[O+][CH-]C(=C)C(C)C  68